Reactions found by calculation (gas phase, electronic energies; products apart; closed-shell steps only)

reactant: F[CH:2]([CH2:1]c1ccccc1)[Cl:3]
product: F/[CH:2]=[CH:1]/c1ccccc1.[ClH:3]
bonds: broken C1–H4, C2–Cl3; formed Cl3–H4
barrier: 59.7 ± 0.7 kcal/mol
reaction energy: +19.1 ± 0.7 kcal/mol

reactant: Cl[CH:2]([CH2:1]c1ccccc1)[F:3]
product: Cl/[CH:2]=[CH:1]/c1ccccc1.[FH:3]
bonds: broken C1–H4, C2–F3; formed F3–H4
barrier: 64.9 ± 0.7 kcal/mol
reaction energy: +13.2 ± 0.7 kcal/mol

reactant: F[CH:1]([Cl:2])[CH2:3]c1ccccc1
product: F[CH2:1][CH:3](c1ccccc1)[Cl:2]
bonds: broken C1–Cl2, C3–H4; formed C1–H4, Cl2–C3
barrier: 80.9 ± 0.7 kcal/mol
reaction energy: +3.2 ± 0.7 kcal/mol

reactant: F[CH:1](Cl)C[c:2]1cc[cH:3]cc1
product: F[C:1]1(Cl)C[C:2]12C=C[CH2:3]C=C2
bonds: broken C1–H4; formed C1–C2, C3–H4
barrier: 94.3 ± 0.8 kcal/mol
reaction energy: +44.8 ± 0.7 kcal/mol

reactant: FC(Cl)[CH2:1]c1cc[cH:2]cc1
product: FC(Cl)[CH:1]=C1C=C[CH2:2]C=C1
bonds: broken C1–H3; formed C2–H3
barrier: 99.3 ± 0.7 kcal/mol
reaction energy: +28.8 ± 0.7 kcal/mol

* * *

reactant: NCC(CP)([NH2:1])[SH:2]
product: NCC(CP)([NH3+:1])[S-:2]
bonds: broken S2–H3; formed N1–H3
barrier: 30.2 ± 0.5 kcal/mol
reaction energy: +13.6 ± 0.5 kcal/mol

reactant: NC[C:1](CP)([NH2:2])[SH:3]
product: NC[C:1](CP)=[NH:2].[SH2:3]
bonds: broken C1–S3, N2–H4; formed S3–H4
barrier: 42.6 ± 0.5 kcal/mol
reaction energy: +15.0 ± 0.5 kcal/mol

reactant: NC[C:1](N)([SH:2])[CH2:3]P
product: NC/[C:1](N)=[CH:3]/P.[SH2:2]
bonds: broken C1–S2, C3–H4; formed S2–H4
barrier: 44.1 ± 0.5 kcal/mol
reaction energy: +14.2 ± 0.5 kcal/mol

reactant: NC[C:1](S)([NH2:2])[CH2:3]P
product: NC/[C:1](S)=[CH:3]\P.[NH3:2]
bonds: broken C1–N2, C3–H4; formed N2–H4
barrier: 66.0 ± 0.5 kcal/mol
reaction energy: +15.8 ± 0.5 kcal/mol

reactant: NC[C:1](N)([SH:2])[CH2:3]P
product: NC[C:1](N)=[S:2].P[CH3:3]
bonds: broken C1–C3, S2–H4; formed C3–H4
barrier: 69.2 ± 0.5 kcal/mol
reaction energy: +2.3 ± 0.5 kcal/mol

reactant: N[CH2:1][C:2](N)(CP)[SH:3]
product: N[C:2](CP)=[S:3].N[CH3:1]
bonds: broken C1–C2, S3–H4; formed C1–H4
barrier: 77.0 ± 0.5 kcal/mol
reaction energy: +7.0 ± 0.5 kcal/mol

* * *

reactant: C=C(C)[C@@:1]1(CBr)[O:2][C@@H:3](C)[O:4]1
product: C=C(C)[C:1](CBr)=[O:4].C[CH:3]=[O:2]
bonds: broken C1–O2, C3–O4
barrier: 36.3 ± 0.7 kcal/mol
reaction energy: -2.8 ± 0.7 kcal/mol

* * *

reactant: C[C:1]1=[C:2]2OC(C1)C[CH2:3]2
product: C[C@@:1]12C[C@@H](C[CH2:3]1)O[C:2]2
bonds: broken C2–C3; formed C1–C3
barrier: 23.4 ± 0.3 kcal/mol
reaction energy: -8.7 ± 0.3 kcal/mol

reactant: C[C:1]1=C2OC(C1)[CH2:3][CH2:2]2
product: C[C@:1]12C[C@H](OC1=[CH2:2])[CH2:3]2
bonds: broken C2–C3; formed C1–C3
barrier: 38.1 ± 2.0 kcal/mol
reaction energy: -26.1 ± 0.3 kcal/mol